Lowest calculated barriers found (gas phase, no zero-point energy; products apart; closed-shell steps only)

NC(Br)C#CC(=O)C(=O)F
  [NH2+]=CC(Br)=C=C([O-])C(=O)F   reaction energy +13.3 ± 0.7 kcal/mol   activation energy 28.0 ± 0.7 kcal/mol  ([1,2] shift of a group)
  NC=C=C=C(OBr)C(=O)F   reaction energy +38.8 ± 0.7 kcal/mol   activation energy 46.7 ± 2.1 kcal/mol  ([1,5] shift of a group)
  NC(Br)C#CC(=O)F.[C-]#[O+]   reaction energy -2.1 ± 0.7 kcal/mol   activation energy 48.1 ± 0.7 kcal/mol  (loss of carbon monoxide)
  O=C(F)C(O)=C=C1NC1Br   reaction energy +25.9 ± 0.7 kcal/mol   activation energy 65.2 ± 0.7 kcal/mol


CC(C)C(=O)N=O
  C=CC.O=C=NO   reaction energy +12.5 ± 2.1 kcal/mol   activation energy 45.0 ± 2.1 kcal/mol  (loss of propene)
  CC(C)=C([O-])[NH+]=O   reaction energy +15.9 ± 2.1 kcal/mol   activation energy 46.1 ± 2.1 kcal/mol  ([1,3] hydrogen shift)


CCOC1(N=N)CC1
  CCOC1=NNCC1   reaction energy -32.4 ± 0.6 kcal/mol   activation energy 44.0 ± 0.6 kcal/mol  ([1,3] shift of a group)
  C=C/C(=N\N)OCC   reaction energy -18.5 ± 0.6 kcal/mol   activation energy 44.4 ± 2.1 kcal/mol
  C=C.N=NC1(O)CC1   reaction energy +15.1 ± 0.6 kcal/mol   activation energy 68.9 ± 0.6 kcal/mol  (loss of ethylene)


CCOC(C)(C)NP
  CC(C)=N.CCOP   reaction energy +13.3 ± 0.6 kcal/mol   activation energy 51.9 ± 0.6 kcal/mol
  CC(C)=NP.CCO   reaction energy +19.6 ± 0.6 kcal/mol   activation energy 55.8 ± 0.6 kcal/mol  (loss of ethanol)
  C=C(C)NP.CCO   reaction energy +20.3 ± 0.6 kcal/mol   activation energy 60.4 ± 0.6 kcal/mol  (loss of ethanol)
  C=C.CC(C)(O)NP   reaction energy +18.9 ± 0.6 kcal/mol   activation energy 74.9 ± 0.6 kcal/mol  (loss of ethylene)
  C.CCO/C(C)=N/P   reaction energy +8.9 ± 0.6 kcal/mol   activation energy 89.4 ± 2.1 kcal/mol  (loss of methane)


C[C@H]1C[C@]1(Br)P(C)S
  C=C(C(C)Br)P(C)S   reaction energy -4.1 ± 0.6 kcal/mol   activation energy 50.4 ± 0.6 kcal/mol
  Br.CC1C=C1P(C)S   reaction energy +43.2 ± 0.6 kcal/mol   activation energy 58.0 ± 0.7 kcal/mol  (loss of hydrogen bromide)
  CP=S.C[C@H]1C[C@H]1Br   reaction energy +23.0 ± 0.6 kcal/mol   activation energy 60.4 ± 0.6 kcal/mol
  C=C(Br)C(C)P(C)S   reaction energy -4.2 ± 0.6 kcal/mol   activation energy 62.4 ± 2.1 kcal/mol
  CC(C)=C(Br)P(C)S   reaction energy -7.7 ± 0.6 kcal/mol   activation energy 67.3 ± 0.6 kcal/mol
  CC1C2C1(Br)[PH]2(C)S   reaction energy +54.7 ± 0.6 kcal/mol   activation energy 72.9 ± 0.6 kcal/mol
  CP(S)[C@@H]1C[C@]1(C)Br   reaction energy +0.7 ± 0.6 kcal/mol   activation energy 79.1 ± 0.6 kcal/mol


CCP1CC/C1=C/O
  CC.O=CC1=PCC1   reaction energy +14.9 ± 0.6 kcal/mol   activation energy 57.5 ± 0.6 kcal/mol  (loss of ethane)
  CCP1CCC1C=O   reaction energy -8.4 ± 0.6 kcal/mol   activation energy 59.4 ± 0.6 kcal/mol  ([1,3] hydrogen shift)